Calculated reactions, lowest barriers found (electronic energies, gas phase; reactants and products apart; closed-shell steps only)

# N/C=C/C#CO.NC(N)(F)S

| product | barrier (kcal/mol) | reaction energy (kcal/mol) |
|---|---|---|
| NCC=C=C(O)SC(N)(N)F | 36.8 ± 0.8 | -25.1 ± 0.8 |
| N[C@@H](C=C=CO)N[C@](N)(F)S | 41.1 ± 0.8 | -19.5 ± 0.8 |

# COCCC(S)C(C)C

| product | barrier (kcal/mol) | reaction energy (kcal/mol) |
|---|---|---|
| CCC.COCCC=S | 75.3 ± 0.6 | +23.7 ± 0.6 |
| COCCCC(C)(C)S | 82.0 ± 0.6 | -0.1 ± 0.6 |
| C=O.CCC(S)C(C)C | 89.7 ± 0.7 | +9.9 ± 0.6 |
| CCC.COC/C=C/S | 115.6 ± 0.6 | +25.1 ± 0.6 |

# [N-]=[N+]=CC(=O)CCl

| product | barrier (kcal/mol) | reaction energy (kcal/mol) |
|---|---|---|
| ClCc1cnno1 | 11.0 ± 0.5 | +7.5 ± 0.5 |
| O=C1C=NNC1Cl | 60.0 ± 0.5 | -5.3 ± 0.5 |
| [N-]=[N+]=C/C(O)=C\Cl | 63.6 ± 0.5 | +16.3 ± 0.5 |
| O=C=C/N=N\CCl | 74.6 ± 0.5 | +27.7 ± 0.5 |

# BCC(C)(CC=C)OC(C)C

| product | barrier (kcal/mol) | reaction energy (kcal/mol) |
|---|---|---|
| B/C=C(/C)OC(C)C.C=CC | 57.1 ± 0.8 | +11.1 ± 0.8 |
| BCC(=C)OC(C)C.C=CC | 64.2 ± 0.8 | +18.5 ± 0.8 |
| BCC(C)CC=C.CC(C)=O | 82.5 ± 2.1 | +2.7 ± 0.8 |

# C[C@@H]1O[C@@](C)(N)NS1

| product | barrier (kcal/mol) | reaction energy (kcal/mol) |
|---|---|---|
| C[C@@H]1O[C@@](C)([NH3+])[N-]S1 | 48.3 ± 0.6 | +43.6 ± 0.6 |
| CC(=N)OC(C)SN | 57.1 ± 0.6 | +1.9 ± 0.6 |
| C=CSNC(C)(N)O | 68.7 ± 0.6 | +10.9 ± 0.6 |
| C=C(N)OC(C)SN | 74.5 ± 0.6 | +16.1 ± 0.6 |

# C=C=C1O[C@@H](C)O[C@H]1C

| product | barrier (kcal/mol) | reaction energy (kcal/mol) |
|---|---|---|
| C=COC(C)C(=O)C=C | 59.0 ± 0.4 | -9.1 ± 0.4 |
| C=C/C(=C/C)OC(C)=O | 69.3 ± 0.4 | -30.4 ± 0.4 |
| C=C=C(C=C)OC(C)O | 69.5 ± 0.4 | +9.5 ± 0.4 |
| CC#CC(C)OC(C)=O | 84.4 ± 2.0 | -18.4 ± 0.4 |

# C=NC#CPC.O[C@@]12C=C1[C@H]2Cl

| product | barrier (kcal/mol) | reaction energy (kcal/mol) |
|---|---|---|
| C=NC#CP(C)[C@H]1C=C(O)[C@@H]1Cl | -6.2 ± 0.9 | -78.3 ± 0.8 |
| CPC=C=NCO[C@@]12C=C1[C@H]2Cl | 38.6 ± 0.9 | -28.2 ± 0.9 |
| CPC=C=NC[C@@]1(Cl)C2=C[C@]21O | 47.3 ± 0.9 | -40.8 ± 0.8 |

# CC(=O)N(O)C(C)(C)CNO

| product | barrier (kcal/mol) | reaction energy (kcal/mol) |
|---|---|---|
| CC(=O)ONCC(C)(C)NO | 51.2 ± 0.8 | -8.1 ± 0.8 |
| CC(=O)N(O)C(C)(C)C=N.O | 59.8 ± 0.8 | -24.8 ± 0.8 |
| C=C(O)N(O)C(C)(C)CNO | 65.3 ± 0.8 | +22.1 ± 0.8 |